Isomers by computed energy, kcal/mol (gas phase, no zero-point energy; best shapes found; ±0.5 kcal/mol)

N=C1CC(O)NO1  0
N#CCC(O)NO  1
NC1=CC(O)NO1  8
N=C(CC=O)ON  8
C=C(N)ONC=O  10
N=CCC(O)N=O  25